Easiest reactions found, calculated (gas phase, electronic energies; products apart; from a machine-learned potential, ±0.6 kcal/mol)

From C/C(CO)=C(/N)C(C)C
1. C=C(C)C(=N)C(C)C.O; Ea = 36.4 kcal/mol, ΔE 6.5 kcal/mol  (loss of water)
2. CC(C)C(=N)C(C)CO; Ea = 63.4 kcal/mol, ΔE -7.1 kcal/mol  ([1,3] hydrogen shift)
3. CC(C)[C@H](N)[C@@]1(C)CO1; Ea = 76.0 kcal/mol, ΔE 9.9 kcal/mol
4. CC(C)[C@]1(N)C[C@H]1CO; Ea = 78.5 kcal/mol, ΔE 5.9 kcal/mol

From O=CC1(Cl)CO1
1. O=CC(=O)CCl; Ea = 44.9 kcal/mol, ΔE -21.4 kcal/mol
2. ClC1=COCO1; Ea = 45.9 kcal/mol, ΔE -2.9 kcal/mol  ([1,3] shift of a group)
3. Cl[C@H]1O[C@@]12CO2; Ea = 52.7 kcal/mol, ΔE 23.9 kcal/mol
4. Cl[C@]12CO[C@H]1O2; Ea = 64.9 kcal/mol, ΔE 21.8 kcal/mol

From N[C@]12OC[C@H]1O[C@H]2Cl
1. N=C1[C@@H](CO)O[C@H]1Cl; Ea = 50.4 kcal/mol, ΔE -9.3 kcal/mol
2. N=C1OCC1OCCl; Ea = 56.8 kcal/mol, ΔE -12.9 kcal/mol
3. N=C1OCCOC1Cl; Ea = 77.1 kcal/mol, ΔE -27.1 kcal/mol